Loss of hydrogen chloride: 10 computed examples (electronic energies, gas phase; products apart; closed-shell steps only; ±0.5 kcal/mol)

(barrier, reaction energy; kcal/mol)
CS(=O)(=O)OCCCCCl → C=CCCOS(C)(=O)=O.Cl: 61, 20
C[C@@]1(Cl)N[C@]1(O)F → CC1=NC1(O)F.Cl: 49, 17
C=N[C@@]1(Cl)CC[SiH2][C@@H]1C → C=NC1=CC[SiH2]C1C.Cl: 36, 19
CP(C)C/N=C\Cl → CP1CC=NC1.Cl: 63, 1
N#CC/N=C\Cl → Cl.[C-]#[N+]CC#N: 44, 22
N/C=N\CCl → C=NC=N.Cl: 18, 23
CC/C=C/C(Cl)CC → C/C=C\C=C/CC.Cl: 55, 17
ON1CC1(O)Cl → Cl.O=C1CN1O: 30, 16
CC[C@@H](Cl)O[C@H](C)NN → C/C=C/OC(C)NN.Cl: 41, 21
C=C([C@@H](Cl)C(=S)Br)[C@@H](C)Cl → C=CC(=C)C(Cl)C(=S)Br.Cl: 55, 18